Calculated reactions, lowest barriers found (gas phase, no zero-point energy; products apart; closed-shell steps only)

# C=C(C)COO
- CC1(CO)CO1: barrier 44.7 ± 2.0 kcal/mol, reaction energy -50.3 ± 0.2 kcal/mol
- C=C(C)C=O.O: barrier 48.6 ± 2.0 kcal/mol, reaction energy -60.6 ± 0.2 kcal/mol  (loss of water)